Lowest calculated barriers found (electronic energies, gas phase; products apart; machine-learned potential)

**CC1(C)CC(=O)C1(F)C#N**

| product | barrier (kJ/mol) | reaction energy (kJ/mol) | kind |
|---|---|---|---|
| C=C=O.CC(C)=C(F)C#N | 207 ± 3 | 76 ± 3 | retro-[2+2] cycloaddition |
| C=C(C)CC(=O)C(F)=C=N | 217 ± 3 | 100 ± 3 |  |
| CC1(C)CC1(F)C#N.[C-]#[O+] | 277 ± 9 | 27 ± 3 | loss of carbon monoxide |